Substituent effects on [R]COP(=O)(O)OP(=O)(O)O ([1,5] hydrogen shift), computed (gas phase, electronic energies; lowest routes found; from a machine-learned potential, ±0.8 kcal/mol)

R = chloro: O=P(O)(O)OP(=O)(O)OCCl → O=P([O-])(OCCl)O[P+](O)(O)O

| R | barrier (kcal/mol) | reaction energy (kcal/mol) |
|---|---|---|
| trifluoromethoxy | 10.3 | 9.3 |
| bromo | 10.6 | 9.6 |
| difluoromethyl | 10.6 | 9.8 |
| chloro | 10.6 | 10.0 |
| trifluoromethyl | 10.6 | 10.1 |
| propargyl | 10.7 | 10.0 |
| oxiranyl | 10.7 | 9.8 |
| fluoro | 10.7 | 10.1 |
| vinyl | 10.9 | 9.9 |
| hydroxymethyl | 10.9 | 10.2 |
| mercapto | 11.0 | 10.6 |
| ethynyl | 11.1 | 10.3 |
| carboxy | 11.1 | 10.4 |
| methoxycarbonyl | 11.2 | 10.6 |
| chloromethyl | 11.3 | 10.4 |
| H | 11.3 | 10.9 |
| silyl | 11.3 | 10.9 |
| 4-fluorophenyl | 11.3 | 10.9 |
| acetoxy | 11.5 | 11.1 |
| trimethylsilyl | 11.7 | 11.1 |
| methyl | 11.7 | 11.2 |
| carboxymethyl | 12.0 | 10.8 |
| methylthio | 12.6 | 11.1 |
| allyl | 12.7 | 10.4 |
| methoxy | 12.9 | 11.2 |
| phenoxy | 13.7 | 10.1 |
| acetyl | 15.7 | 13.8 |
| formyl | 16.2 | 15.6 |
| carbamoyl | 17.7 | 17.3 |
| aminomethyl | 20.0 | 19.4 |
| ethyl | 20.7 | 17.5 |